Lowest calculated barriers found (electronic energies, gas phase; products apart, ions in contact; closed-shell steps only)

COC(N)(N)[BH2-][NH+]1CN=C(O)O1
- COC(N)(N)BNCN=C(O)O: ΔE -56.9 ± 0.8 kcal/mol, barrier 42.8 ± 0.9 kcal/mol

* * *

C[C@H](Br)O[C@@H](Br)CN
- Br.C=COC(Br)CN: ΔE 25.6 ± 0.6 kcal/mol, barrier 41.2 ± 0.6 kcal/mol  (loss of hydrogen bromide)
- Br.CC(Br)O/C=C/N: ΔE 23.5 ± 0.6 kcal/mol, barrier 44.9 ± 0.6 kcal/mol  (loss of hydrogen bromide)
- CC=O.NCC(Br)Br: ΔE 15.1 ± 0.6 kcal/mol, barrier 68.6 ± 0.6 kcal/mol  (loss of acetaldehyde)
- CC(Br)Br.NCC=O: ΔE 16.6 ± 0.6 kcal/mol, barrier 69.5 ± 0.6 kcal/mol

* * *

CC(=O)CPBr
- C=C(C)OPBr: ΔE 4.3 ± 0.4 kcal/mol, barrier 42.6 ± 0.4 kcal/mol  ([1,3] shift of a group)
- CC1(O)CP1Br: ΔE 11.1 ± 0.4 kcal/mol, barrier 43.9 ± 0.5 kcal/mol
- Br.CC12C=[PH]1O2: ΔE 40.2 ± 0.5 kcal/mol, barrier 52.9 ± 0.4 kcal/mol  (loss of hydrogen bromide)
- C/C(O)=C/PBr: ΔE 6.5 ± 0.4 kcal/mol, barrier 59.1 ± 0.4 kcal/mol  ([1,3] hydrogen shift)
- C=P.CC(=O)Br: ΔE 39.0 ± 0.4 kcal/mol, barrier 60.9 ± 0.4 kcal/mol
- CC1CP(Br)O1: ΔE -6.5 ± 0.4 kcal/mol, barrier 61.6 ± 0.4 kcal/mol
- CC1(Br)CPO1: ΔE 17.6 ± 0.4 kcal/mol, barrier 61.9 ± 0.5 kcal/mol
- C=C(O)CPBr: ΔE 11.4 ± 0.4 kcal/mol, barrier 70.5 ± 0.4 kcal/mol  ([1,3] hydrogen shift)

* * *

C/C=C(\C)C(C)C(F)=S
- C=C[C@]1(C)[C@H](C)[C@]1(F)S: ΔE 17.2 ± 0.6 kcal/mol, barrier 47.5 ± 0.6 kcal/mol
- C=C1[C@H](C)[C@H](F)S[C@H]1C: ΔE -10.7 ± 0.7 kcal/mol, barrier 60.7 ± 2.1 kcal/mol
- C=C1[C@H](C)S[C@@H](F)[C@@H]1C: ΔE -9.9 ± 0.7 kcal/mol, barrier 62.3 ± 2.1 kcal/mol
- C/C=C(\C)C(C)=C=S.F: ΔE 15.9 ± 0.6 kcal/mol, barrier 62.3 ± 0.6 kcal/mol  (loss of hydrogen fluoride)
- CC1=C(F)S[C@H](C)[C@@H]1C: ΔE -9.9 ± 0.6 kcal/mol, barrier 63.4 ± 0.7 kcal/mol
- C/C=C(C)/C(C)=C(/F)S: ΔE 7.1 ± 0.6 kcal/mol, barrier 65.6 ± 0.6 kcal/mol  ([1,3] hydrogen shift)

* * *

C[C@H]1NC[C@]1(C)S
- CCNCC(C)=S: ΔE -4.7 ± 0.5 kcal/mol, barrier 65.8 ± 0.5 kcal/mol
- CNC(C)C(C)=S: ΔE -4.5 ± 0.5 kcal/mol, barrier 67.1 ± 0.5 kcal/mol
- C=C1CNC1C.S: ΔE 25.4 ± 0.5 kcal/mol, barrier 74.8 ± 0.6 kcal/mol  (loss of hydrogen sulfide)

* * *

P/C=C/Oc1ccccc1
- c1ccc(OC2CP2)cc1: ΔE 0.2 ± 0.7 kcal/mol, barrier 51.8 ± 0.7 kcal/mol
- P=CCOc1ccccc1: ΔE 3.7 ± 0.7 kcal/mol, barrier 58.8 ± 0.7 kcal/mol  ([1,3] hydrogen shift)
- C#CP.O=C1C=CC=CC1: ΔE 46.2 ± 0.7 kcal/mol, barrier 70.7 ± 0.7 kcal/mol
- PC1=COC2=CCC=CC12: ΔE 16.0 ± 0.7 kcal/mol, barrier 93.8 ± 0.8 kcal/mol

* * *

C/C(F)=C(/CO)C(=O)Cl
- C=C(F)/C(CO)=C(\O)Cl: ΔE 17.6 ± 0.6 kcal/mol, barrier 38.9 ± 0.6 kcal/mol  ([1,5] hydrogen shift)
- CC(F)(Cl)C(=C=O)CO: ΔE 10.8 ± 0.6 kcal/mol, barrier 41.1 ± 0.6 kcal/mol  ([1,3] shift of a group)
- C=C(F)C(=C=O)CO.Cl: ΔE 28.4 ± 0.6 kcal/mol, barrier 45.9 ± 0.6 kcal/mol  (loss of hydrogen chloride)
- CC1(F)OC(Cl)=C1CO: ΔE 28.1 ± 0.6 kcal/mol, barrier 49.5 ± 0.6 kcal/mol  (ring closure (ring of 4))
- C=C(C(=O)Cl)C(C)(O)F: ΔE -7.5 ± 0.6 kcal/mol, barrier 58.2 ± 0.6 kcal/mol  ([1,3] shift of a group)
- C/C(F)=C1/COC1(O)Cl: ΔE 20.9 ± 0.6 kcal/mol, barrier 61.3 ± 0.6 kcal/mol
- C/C(F)=C\C(=O)Cl.C=O: ΔE 18.7 ± 0.6 kcal/mol, barrier 90.5 ± 0.7 kcal/mol  (loss of formaldehyde)

* * *

CC(SC#N)C1(C)CC1
- C=CC1(C)CC1.N=C=S: ΔE 18.7 ± 0.6 kcal/mol, barrier 41.8 ± 0.6 kcal/mol
- CC(N=C=S)C1(C)CC1: ΔE -4.7 ± 0.6 kcal/mol, barrier 49.3 ± 0.6 kcal/mol  ([1,3] shift of a group)
- C/C=C(\C)CCN=C=S: ΔE -9.8 ± 0.6 kcal/mol, barrier 55.3 ± 0.6 kcal/mol
- C=CC1(C)CC1.N#CS: ΔE 27.1 ± 0.6 kcal/mol, barrier 60.1 ± 0.6 kcal/mol
- C=C[C@H](C)[C@@H](C)SC#N: ΔE -3.1 ± 0.6 kcal/mol, barrier 70.3 ± 2.1 kcal/mol
- C#N.CC(=S)C1(C)CC1: ΔE 20.4 ± 0.6 kcal/mol, barrier 83.2 ± 2.1 kcal/mol  (loss of hydrogen cyanide)
- CC1SC(=N)CC12CC2: ΔE -7.4 ± 0.6 kcal/mol, barrier 92.8 ± 0.7 kcal/mol

* * *

[NH+]#CCC(=O)O
- N#CCC(O)=[OH+]: ΔE 5.4 ± 0.4 kcal/mol, barrier 28.1 ± 0.4 kcal/mol  ([1,5] hydrogen shift)
- N#CCC(=O)[OH2+]: ΔE 26.8 ± 0.4 kcal/mol, barrier 41.6 ± 0.4 kcal/mol  ([1,5] hydrogen shift)
- N=C=CC(O)=[OH+]: ΔE 0.3 ± 0.4 kcal/mol, barrier 51.2 ± 0.5 kcal/mol  ([1,3] hydrogen shift)
- CC#[NH+].O=C=O: ΔE -17.9 ± 0.4 kcal/mol, barrier 51.8 ± 0.4 kcal/mol  (loss of carbon dioxide)

* * *

CC(=O)/C=C\P
- C/C(O)=C/C=P: ΔE 3.9 ± 0.4 kcal/mol, barrier 20.8 ± 0.4 kcal/mol  ([1,5] hydrogen shift)
- CC1=CCPO1: ΔE -17.2 ± 0.4 kcal/mol, barrier 42.6 ± 0.4 kcal/mol
- C=C(O)/C=C\P: ΔE 12.1 ± 0.4 kcal/mol, barrier 68.1 ± 0.4 kcal/mol  ([1,3] hydrogen shift)
- CC(O)=C=CP: ΔE 25.9 ± 0.4 kcal/mol, barrier 71.8 ± 0.4 kcal/mol  ([1,3] hydrogen shift)

* * *

C=C[C@H](C)[C@](C)(CN)NS
- C/C=C\C.C=C(CN)NS: ΔE 16.4 ± 0.7 kcal/mol, barrier 61.1 ± 0.7 kcal/mol
- C=CC(C)/C(C)=N/S.CN: ΔE 13.3 ± 0.7 kcal/mol, barrier 95.5 ± 0.7 kcal/mol  (loss of methylamine)
- C=C[C@H](C)[C@@H](C)NS.C=N: ΔE 22.9 ± 0.7 kcal/mol, barrier 101.4 ± 0.7 kcal/mol
- C#C.CCC(C)(CN)NS: ΔE 36.7 ± 0.7 kcal/mol, barrier 111.6 ± 0.7 kcal/mol  (loss of acetylene)

* * *

C=C(O)/C(BS)=C(\C)F
- CC1(F)CC(O)=C1BS: ΔE -1.1 ± 0.6 kcal/mol, barrier 33.0 ± 0.6 kcal/mol  (ring closure (ring of 4))
- C/C(F)=C1/BSC1(C)O: ΔE -0.2 ± 0.6 kcal/mol, barrier 34.5 ± 0.6 kcal/mol
- C=C(F)/C(BS)=C(\C)O: ΔE -3.7 ± 0.6 kcal/mol, barrier 40.2 ± 0.6 kcal/mol  ([1,5] hydrogen shift)
- CC(=O)/C(BS)=C(\C)F: ΔE -10.3 ± 0.6 kcal/mol, barrier 56.7 ± 0.6 kcal/mol  ([1,3] hydrogen shift)
- C[C@H](F)[C@@]1(BS)CC1=O: ΔE 15.2 ± 0.6 kcal/mol, barrier 59.1 ± 0.8 kcal/mol
- C/C(F)=C\C(=O)CBS: ΔE -7.8 ± 0.6 kcal/mol, barrier 69.6 ± 0.7 kcal/mol
- C/C(F)=C1/BSCC1O: ΔE -13.6 ± 0.6 kcal/mol, barrier 73.3 ± 0.7 kcal/mol
- OC1=C(BS)C(F)CC1: ΔE -17.4 ± 0.6 kcal/mol, barrier 75.4 ± 0.6 kcal/mol